Computed reactions, easiest found (gas phase, no zero-point energy; reactants and products apart; closed-shell steps only; machine-learned potential)

CCN[Si]1(C)CCC1
  CCC/[Si](C)=N/CC   barrier 296 ± 2 kJ/mol, ΔE = 102 ± 2 kJ/mol
  CCC[Si]1(C)CCN1   barrier 301 ± 2 kJ/mol, ΔE = 0 ± 2 kJ/mol
  C=C.C[Si]1(N)CCC1   barrier 325 ± 2 kJ/mol, ΔE = 73 ± 2 kJ/mol
  C=C[Si](C)(C)NCC   barrier 336 ± 9 kJ/mol, ΔE = -12 ± 2 kJ/mol
  C.CCN=[Si]1CCC1   barrier 339 ± 2 kJ/mol, ΔE = 196 ± 2 kJ/mol
  C=[Si](CCC)NCC   barrier 348 ± 2 kJ/mol, ΔE = 110 ± 2 kJ/mol

CC1=CCN=C(O)O1
  CC1=CCNC(=O)O1   barrier 144 ± 2 kJ/mol, ΔE = -54 ± 2 kJ/mol
  C=CC(C)=O.N#CO   barrier 241 ± 2 kJ/mol, ΔE = 134 ± 2 kJ/mol
  C#CC.C=NC(=O)O   barrier 260 ± 2 kJ/mol, ΔE = 174 ± 2 kJ/mol
  C=C=CCN=C(O)O   barrier 325 ± 2 kJ/mol, ΔE = 123 ± 2 kJ/mol

BrCC1CP1.CB1CC1
  CCB(C)P1CC1CBr   barrier 3 ± 3 kJ/mol, ΔE = -190 ± 3 kJ/mol

CC/C(=N\CCl)OC(C)Br
  C=N[C@@](Cl)(CC)O[C@H](C)Br   barrier 173 ± 3 kJ/mol, ΔE = 39 ± 3 kJ/mol
  Br.C=CO/C(CC)=N/CCl   barrier 187 ± 3 kJ/mol, ΔE = 98 ± 3 kJ/mol
  C=CBr.CCC(=O)NCCl   barrier 222 ± 3 kJ/mol, ΔE = 39 ± 3 kJ/mol
  C=CBr.CC/C(O)=N\CCl   barrier 296 ± 3 kJ/mol, ΔE = 81 ± 3 kJ/mol
  C.C=C(/N=C\Cl)OC(C)Br   barrier 368 ± 3 kJ/mol, ΔE = 114 ± 3 kJ/mol

C=C(N)C(=O)C(C)(O)OC
  C=C(N)C(=O)C(C)=O.CO   barrier 192 ± 3 kJ/mol, ΔE = 56 ± 3 kJ/mol
  CO[C@@]1(C)O[C@@](C)(N)C1=O   barrier 194 ± 3 kJ/mol, ΔE = 24 ± 3 kJ/mol
  C=C(N)[C@@]1(O)O[C@]1(C)OC   barrier 215 ± 3 kJ/mol, ΔE = 69 ± 3 kJ/mol
  C=C1N[C@@]1(O)[C@](C)(O)OC   barrier 279 ± 3 kJ/mol, ΔE = 144 ± 3 kJ/mol

CC[C@@H](Cl)[C@@H](S)Cl
  CCC(Cl)C=S.Cl   barrier 176 ± 2 kJ/mol, ΔE = 66 ± 2 kJ/mol
  CC/C(Cl)=C\S.Cl   barrier 221 ± 2 kJ/mol, ΔE = 64 ± 2 kJ/mol
  C/C=C/C(S)Cl.Cl   barrier 241 ± 2 kJ/mol, ΔE = 77 ± 2 kJ/mol
  CC/C=C(\S)Cl.Cl   barrier 265 ± 2 kJ/mol, ΔE = 75 ± 2 kJ/mol
  CC/C(Cl)=C/Cl.S   barrier 316 ± 9 kJ/mol, ΔE = 82 ± 2 kJ/mol